Calculated reactions, lowest barriers found (electronic energies, gas phase; products apart; closed-shell steps only; machine-learned potential)

{"reactant": "NC(F)CC1C=CC=C1", "reactions_kcal_mol": [{"product": "NC(F)CC1=CC=CC1", "reaction_energy": -2.3, "barrier": 27.5, "error": 0.6, "type": "[1,5] hydrogen shift"}, {"product": "F.N=CCC1C=CC=C1", "reaction_energy": 17.2, "barrier": 47.6, "error": 0.7, "type": "loss of hydrogen fluoride"}, {"product": "F[C@@H]1C[C@@H]2C=CC[C@@H]2N1", "reaction_energy": -8.7, "barrier": 61.1, "error": 0.6}, {"product": "N[C@@H](F)[C@H]1[C@@H]2C=CC[C@@H]21", "reaction_energy": 8.8, "barrier": 77.7, "error": 0.6}, {"product": "F.N/C=C/C1C=CC=C1", "reaction_energy": 18.7, "barrier": 79.8, "error": 0.6, "type": "loss of hydrogen fluoride"}]}


{"reactant": "CC/C=C(\\CC)N=O", "reactions_kcal_mol": [{"product": "CCC1=NOC1CC", "reaction_energy": -3.1, "barrier": 34.1, "error": 0.6, "type": "ring closure (ring of 4)"}, {"product": "CC/C(=N\\O)C1CC1", "reaction_energy": -5.9, "barrier": 86.2, "error": 0.6}]}


{"reactant": "NC1(C#CF)N=NS1", "reactions_kcal_mol": [{"product": "N/C(C#CF)=N/N=S", "reaction_energy": -4.0, "barrier": 9.0, "error": 0.6, "type": "ring opening"}, {"product": "N#N.NC(=S)C#CF", "reaction_energy": -72.4, "barrier": 10.6, "error": 0.6, "type": "retro-[2+2] cycloaddition"}]}


{"reactant": "NCC1(F)CNCCO1", "reactions_kcal_mol": [{"product": "F.NCC1=CNCCO1", "reaction_energy": 18.0, "barrier": 52.5, "error": 0.6, "type": "loss of hydrogen fluoride"}, {"product": "NCC1(F)C[NH2+]C[CH-]O1", "reaction_energy": 68.1, "barrier": 77.5, "error": 0.6, "type": "hydrogen shift"}, {"product": "N/C=C(\\F)CNCCO", "reaction_energy": 18.5, "barrier": 84.4, "error": 0.6}, {"product": "C=CNCC(O)(F)CN", "reaction_energy": 5.0, "barrier": 85.8, "error": 0.6}, {"product": "C=N.FC1CNCCO1", "reaction_energy": 29.4, "barrier": 112.5, "error": 0.7}]}


{"reactant": "CONC1CO1", "reactions_kcal_mol": [{"product": "CO/N=C/CO", "reaction_energy": -22.8, "barrier": 37.2, "error": 0.4}, {"product": "CO/N=C\\CO", "reaction_energy": -22.3, "barrier": 56.4, "error": 0.4}, {"product": "COCOC=N", "reaction_energy": -53.5, "barrier": 60.6, "error": 2.0}, {"product": "CONCC=O", "reaction_energy": -18.7, "barrier": 64.3, "error": 0.4}, {"product": "OCNC1CO1", "reaction_energy": -40.4, "barrier": 88.8, "error": 2.0}]}


{"reactant": "C/C(Cl)=C1/COC(C)CS1", "reactions_kcal_mol": [{"product": "C=C(SCC(C)=O)C(C)Cl", "reaction_energy": 1.0, "barrier": 56.4, "error": 0.7}, {"product": "C=C=C1COC(C)CS1.Cl", "reaction_energy": 32.5, "barrier": 67.7, "error": 0.7, "type": "loss of hydrogen chloride"}, {"product": "C=CCS/C(CO)=C(\\C)Cl", "reaction_energy": 17.6, "barrier": 71.0, "error": 0.7}, {"product": "C/C=C/S/C(CO)=C(\\C)Cl", "reaction_energy": 14.3, "barrier": 75.1, "error": 0.7}, {"product": "C=C(Cl)C(=C)SCC(C)O", "reaction_energy": 15.1, "barrier": 83.5, "error": 0.7}]}


{"reactant": "C=C1NCSCC1O", "reactions_kcal_mol": [{"product": "C[C@@]12NCSC[C@@H]1O2", "reaction_energy": 7.2, "barrier": 44.3, "error": 0.6}, {"product": "C=NC(=C)C(O)CS", "reaction_energy": 16.1, "barrier": 55.0, "error": 0.6}, {"product": "CC1=NCSCC1O", "reaction_energy": -4.2, "barrier": 60.4, "error": 0.6, "type": "[1,3] hydrogen shift"}, {"product": "C=C1C=CSCN1.O", "reaction_energy": 7.5, "barrier": 70.8, "error": 0.6, "type": "loss of water"}, {"product": "C=C(C=O)NC[SH+][CH2-]", "reaction_energy": 66.3, "barrier": 75.6, "error": 0.6}, {"product": "C=C(C=O)NCSC", "reaction_energy": 11.7, "barrier": 91.9, "error": 0.6}, {"product": "C=C=NCSC[CH-][OH2+]", "reaction_energy": 100.7, "barrier": 106.0, "error": 0.6}]}


{"reactant": "C=C=C1CCC1([SiH3])CN", "reactions_kcal_mol": [{"product": "C=CC1=C([SiH3])CC1.C=N", "reaction_energy": 8.9, "barrier": 47.7, "error": 0.6}, {"product": "CC#CCC/C([SiH3])=C/N", "reaction_energy": -11.6, "barrier": 47.8, "error": 0.7}, {"product": "C=C1[NH2+]CC2([SiH3])CC[C-]12", "reaction_energy": 36.6, "barrier": 47.9, "error": 0.7, "type": "ring closure (ring of 5)"}, {"product": "CC#CCCC(=[SiH2])CN", "reaction_energy": 14.4, "barrier": 52.9, "error": 0.7}, {"product": "[SiH3]C12CCC1=CCNC2", "reaction_energy": -21.1, "barrier": 109.3, "error": 0.7}]}